Isomers, calculated energies in kcal/mol (gas phase, no zero-point energy; best shapes found; machine-learned potential, ±0.6 kcal/mol)

isomer,energy
CCC[C@@H]1OB(C)[C@H]1C,0
CBO/C(=C/C)CCC,7
CBOC1(CC)CCC1,10

isomer,energy
CC(N)(O)/C([SiH3])=C/O,0
CC(=N)C(O)([SiH3])CO,4
C[C@@]1(N)O[C@]1([SiH3])CO,17
CC(N)(O)C(=[SiH2])CO,23

isomer,energy
FC1CCCC1(F)F,0
C=CC(C)C(F)(F)F,4
C=CCCC(F)(F)F,4
FC(F)(F)C1CCC1,7
FCCCC=C(F)F,23

isomer,energy
CC/C(Br)=C\OC(F)(F)F,0
FC(F)(F)O[C@@H]1CC[C@@H]1Br,1
FC(F)(F)OC1(Br)CCC1,2
FC(F)(F)OC(Br)C1CC1,6

isomer,energy
C/C=C/CC/C=C/CCC,0
C=C[C@H](C)[C@@H]1CC[C@H]1CC,3
C/C=C/CCCC1CCC1,5
CC/C=C(/CC)C1CCC1,5
CC[C@@H]1CC[C@H]1C1CCC1,8

isomer,energy
CC(C)(O)C(=S)C(=O)F,0
CC(C)(O)C(=O)C(F)=S,11
CC(C)(O)C1(F)SC1=O,13
CC1(C)OC1(F)C(O)=S,16
CC(C)(O)C1(F)OC1=S,27
CC1(C)O[C@@]2(O)S[C@@]12F,33